Calculated relative energies of isomers, kcal/mol (electronic energies, gas phase; best shapes found; machine-learned potential)

| isomer | energy |
|---|---|
| C=N/C=C\CNC(C)=O | 0 |
| C/N=C\C1CN=C(C)O1 | 5 ± 1 |
| C=N/C=C\C/N=C(/C)O | 11 ± 1 |
| C=N/C=C\C/N=C(\C)O | 13 ± 1 |
| CC(=O)N1CC=CN1C | 14 ± 1 |
| C=C/C=[N+](C)\N=C(\C)[O-] | 32 ± 1 |
| C=C(O)N1CC=CN1C | 37 ± 1 |

| isomer | energy |
|---|---|
| O=C[C@@H]1NC(=O)[C@@H]1Br | 0 |
| O=C1N/C(=C/O)C1Br | 8 ± 1 |
| O=C[C@@H]1N=C(O)[C@@H]1Br | 15 ± 1 |
| O=CC1NC(O)=C1Br | 27 ± 1 |
| O=C1[C@H](Br)[C@@H]2[C@@H](O)N12 | 28 ± 1 |
| O=C/C=[NH+]\C([O-])=C\Br | 39 ± 2 |